Computed reactions and their energies (gas phase, electronic energies; products apart; closed-shell steps only; from a machine-learned potential)

O=CCC(COC(F)(F)F)C(F)F
* C=C(CC=O)C(F)F.OC(F)(F)F, energy change +16.1 ± 0.9 kcal/mol
* F.O=CC/C(=C\F)COC(F)(F)F, energy change +21.0 ± 0.9 kcal/mol  (loss of hydrogen fluoride)
* F.O=CC/C(=C/F)COC(F)(F)F, energy change +21.9 ± 0.9 kcal/mol  (loss of hydrogen fluoride)

* * *

COC(=O)CC(CC=O)C(=O)O
* COC(=O)C[C@@H]1C[C@H](O)OC1=O, energy change -6.6 ± 0.5 kcal/mol
* CO[C@@]1(O)C[C@@H](CC=O)C(=O)O1, energy change +10.8 ± 0.5 kcal/mol
* COC(=O)CC1=C(O)OC(O)C1, energy change +16.5 ± 0.5 kcal/mol
* COC(=O)CC1C=COC1(O)O, energy change +12.0 ± 0.5 kcal/mol
* COC1(O)CC(CC=O)=C(O)O1, energy change +32.6 ± 0.5 kcal/mol
* COC1=CC(CC=O)C(O)(O)O1, energy change +33.6 ± 0.5 kcal/mol
* CO/C(O)=C/C(CC=O)C(=O)O, energy change +26.3 ± 0.5 kcal/mol  ([1,3] hydrogen shift)
* COC(=O)CC(CC=O)=C(O)O, energy change +19.3 ± 0.5 kcal/mol  ([1,3] hydrogen shift)
* COC(=O)CC(=C=O)CC=O.O, energy change +39.4 ± 0.5 kcal/mol  (loss of water)
* COC(=O)CC(C)C(=O)OC=O, energy change +1.9 ± 0.5 kcal/mol

* * *

CC(=O)C(CC=O)CCN
* C[C@@]1(O)NCC[C@@H]1CC=O, energy change -3.0 ± 0.7 kcal/mol
* C=C(O)C(CC=O)CCN, energy change +12.6 ± 0.7 kcal/mol  ([1,3] hydrogen shift)
* C=CC(CC=O)C(C)=O.N, energy change +13.9 ± 0.7 kcal/mol  (loss of ammonia)
* CC(=O)NCCCCC=O, energy change -12.4 ± 0.7 kcal/mol
* C=N.CC(=O)C(C)CC=O, energy change +20.7 ± 0.7 kcal/mol
* C=C=O.NCCCCC=O, energy change +29.6 ± 0.7 kcal/mol  (loss of ketene)

* * *

CCCCCC=O
* C=CCC.C=CO, energy change +32.5 ± 0.3 kcal/mol
* CCCC/C=C/O, energy change +8.5 ± 0.3 kcal/mol  ([1,3] hydrogen shift)
* CCCC/C=C\O, energy change +8.4 ± 0.3 kcal/mol  ([1,3] hydrogen shift)
* C[C@@H]1CCC[C@H]1O, energy change -5.8 ± 0.3 kcal/mol
* C=CCCC.C=O, energy change +31.6 ± 0.3 kcal/mol  (loss of formaldehyde)
* CC[C@@H]1CC[C@H]1O, energy change +12.2 ± 0.3 kcal/mol

* * *

O=CCCCC1CC1
* C/C=C/CCCC=O, energy change -7.8 ± 0.3 kcal/mol
* C1C[C@@H]2CCO[C@@H]2C1, energy change -24.1 ± 0.3 kcal/mol
* C=C(C)CCCC=O, energy change -9.2 ± 0.3 kcal/mol
* C=CCCCCC=O, energy change -5.5 ± 0.3 kcal/mol
* CC/C=C/CCC=O, energy change -7.6 ± 0.3 kcal/mol

* * *

COC(=O)CCCC=O
* COC1(O)CCC=CO1, energy change +13.2 ± 0.4 kcal/mol
* C=CC(=O)OC.C=CO, energy change +33.4 ± 0.4 kcal/mol
* C=C(O)OC.C=CC=O, energy change +48.5 ± 0.4 kcal/mol
* COC(=O)CC/C=C/O, energy change +9.4 ± 0.4 kcal/mol  ([1,3] hydrogen shift)
* CO/C(O)=C\CCC=O, energy change +29.8 ± 0.4 kcal/mol  ([1,3] hydrogen shift)
* COC(=O)CC/C=C\O, energy change +9.3 ± 0.4 kcal/mol  ([1,3] hydrogen shift)